Isomers, calculated energies in kcal/mol (electronic energies, gas phase; best shapes found; machine-learned potential)

| isomer | energy |
|---|---|
| COCOCOC(C)=O | 0.0 |
| CO[C@@H]1OCO[C@]1(C)O | 2.7 ± 0.4 |
| CC(=O)COCOCO | 12.9 ± 0.4 |
| C=C(O)OCOCOC | 28.4 ± 0.4 |

---

| isomer | energy |
|---|---|
| OCOCc1ccsc1CO | 0.0 |
| OCOCOCc1cccs1 | 8.7 ± 0.8 |
| OCOCO/C=C\C=C/C=S | 39.5 ± 0.8 |

---

| isomer | energy |
|---|---|
| C=N[Si](F)(OC)C(C)=N | 0.0 |
| C=C(N)[Si]1(OC)CN1F | 115.7 ± 0.6 |
| CO[Si]1(C(C)=N)CN1F | 116.5 ± 0.6 |

---

| isomer | energy |
|---|---|
| C=C/C(=C/O)C(=O)OC | 0.0 |
| C/C=C(\C=O)C(=O)OC | 0.6 ± 0.4 |
| C/C=C(/C=O)C(=O)OC | 0.9 ± 0.4 |
| C=C/C(=C\O)C(=O)OC | 5.2 ± 0.4 |
| C=CC(C=O)C(=O)OC | 6.9 ± 0.4 |
| C=C/C(C=O)=C(\O)OC | 20.3 ± 0.4 |
| COC1OCC=C1C=O | 20.7 ± 0.4 |

---

| isomer | energy |
|---|---|
| CP(C)/C=C/C(C=O)C(N)=O | 0.0 |
| CP(C)/C=C/C(=C\O)C(N)=O | 1.6 ± 0.8 |
| CP(C)/C=C/C(C=O)C(=N)O | 13.4 ± 0.8 |

---

| isomer | energy |
|---|---|
| COCOC1CCCC1 | 0.0 |
| C=CCCCOCOC | 17.4 ± 0.4 |
| COCOCC1CCC1 | 20.7 ± 0.4 |